Computed reactions, easiest found (electronic energies, gas phase; products apart; closed-shell steps only; machine-learned potential)

N#CC(=O)OC1=CC1
* C=C[C]OC(=O)C#N, barrier 29.5 ± 0.6 kcal/mol; ΔE 13.5 ± 0.6 kcal/mol  (ring opening)
* C=C1C=[N+]=C=C([O-])O1, barrier 48.7 ± 0.6 kcal/mol; ΔE 8.2 ± 0.6 kcal/mol  ([1,6] shift of a group)
* N#CC=O.O=C1C=C1, barrier 67.9 ± 0.6 kcal/mol; ΔE 11.9 ± 0.6 kcal/mol
* N=C1C(=O)OC2=CC12, barrier 79.5 ± 0.6 kcal/mol; ΔE 17.8 ± 0.6 kcal/mol

* * *

CS[C@@H](N[C@@H](N)F)SN
* CSC(NC=N)SN.F, barrier 31.1 ± 0.6 kcal/mol; ΔE 8.8 ± 0.6 kcal/mol  (loss of hydrogen fluoride)
* CS.NS/C=N/C(N)F, barrier 52.8 ± 0.6 kcal/mol; ΔE 17.8 ± 0.6 kcal/mol  (loss of methanethiol)

* * *

C#CC(C)=C=C(N)BC
* C=C1C(C)=C1C(=N)BC, barrier 47.9 ± 0.7 kcal/mol; ΔE 8.2 ± 0.6 kcal/mol
* C/[BH-]=C1\[NH2+]C=C2C(C)=C21, barrier 53.4 ± 0.7 kcal/mol; ΔE 33.7 ± 0.6 kcal/mol
* CBC#CC(C)=C=CN, barrier 61.5 ± 0.7 kcal/mol; ΔE -5.5 ± 0.6 kcal/mol  ([1,5] shift of a group)

* * *

Cl[C@@H]1[C@@H]2CS[C@H]1C2
* CC1CSC=C1Cl, barrier 68.1 ± 2.1 kcal/mol; ΔE -10.7 ± 0.5 kcal/mol
* SC[C@@H]1C=C[C@@H]1Cl, barrier 68.7 ± 2.1 kcal/mol; ΔE 17.3 ± 0.5 kcal/mol
* C[C@@H]1SC=C[C@H]1Cl, barrier 72.3 ± 2.1 kcal/mol; ΔE -12.1 ± 0.5 kcal/mol

* * *

CC1(C(=C=C=S)C=O)NO1
* CC(=O)NC(=S)C#CC=O, barrier 37.7 ± 2.1 kcal/mol; ΔE -62.7 ± 0.7 kcal/mol
* CC(=O)NC(=C=C=S)C=O, barrier 43.7 ± 2.1 kcal/mol; ΔE -69.5 ± 0.7 kcal/mol
* C=C(NO)C(=C=C=S)C=O, barrier 71.0 ± 0.7 kcal/mol; ΔE -5.7 ± 0.7 kcal/mol

* * *

C=C(C)C(C)(/C=C(/C)O)CO
* CC(=O)[C@@H]1C(C)(C)[C@]1(C)CO, barrier 32.8 ± 0.5 kcal/mol; ΔE -4.7 ± 0.4 kcal/mol
* C.C=C(C)/C(=C/C(C)=O)CO, barrier 65.5 ± 0.4 kcal/mol; ΔE 6.5 ± 0.4 kcal/mol  (loss of methane)
* C=C(C)C(C)/C=C(/C)O.C=O, barrier 93.6 ± 0.4 kcal/mol; ΔE 19.1 ± 0.5 kcal/mol  (loss of formaldehyde)

* * *

C=C(CBr)C(=C)[SiH](C)S
* C[SiH](S)C1=C(CBr)CC1, barrier 41.4 ± 0.6 kcal/mol; ΔE 4.7 ± 0.6 kcal/mol  (ring closure (ring of 4))
* C=CC(=C)CBr.C[SiH]=S, barrier 48.4 ± 0.6 kcal/mol; ΔE 25.0 ± 0.6 kcal/mol
* C=C(CBr)[C@@]1(C)S[Si@@H]1C, barrier 52.1 ± 2.1 kcal/mol; ΔE 3.6 ± 0.6 kcal/mol
* C=C(CBr)[C@@]1(C)S[Si@H]1C, barrier 54.0 ± 0.6 kcal/mol; ΔE 3.0 ± 0.6 kcal/mol
* C=C1[C@@H](CBr)CS[Si@@H]1C, barrier 62.9 ± 0.6 kcal/mol; ΔE -12.3 ± 0.6 kcal/mol
* C=C(CBr)/C(C)=[Si](/C)S, barrier 71.2 ± 0.7 kcal/mol; ΔE 18.1 ± 0.6 kcal/mol  ([1,3] hydrogen shift)

* * *

C=C1B(CS)[C@@H](C)[C@@H]1C
* C=C(B1CS1)C(C)CC, barrier 25.5 ± 0.6 kcal/mol; ΔE -23.5 ± 0.6 kcal/mol
* C=CC(C)C(=C)BCS, barrier 27.2 ± 0.6 kcal/mol; ΔE 6.8 ± 0.6 kcal/mol
* CC1C(C)C2(C)[S+]3C[B-]132, barrier 39.4 ± 0.6 kcal/mol; ΔE -7.2 ± 0.7 kcal/mol
* C=C(BCS)/C(C)=C/C, barrier 44.5 ± 0.7 kcal/mol; ΔE 3.3 ± 0.6 kcal/mol
* C=CC(C)C(C)[B-]1=C[SH+]1, barrier 47.0 ± 0.7 kcal/mol; ΔE 16.0 ± 0.6 kcal/mol
* C=CB(CS)C(C)C=C, barrier 53.1 ± 0.7 kcal/mol; ΔE -2.8 ± 0.6 kcal/mol